Easiest reactions found, calculated (gas phase, electronic energies; products apart; closed-shell steps only)

product, barrier, reaction energy (kcal/mol)

Reactions of C/C(=C\CF)C(=S)N=N
C/C([C]S)=C\CF.N#N	18.9 ± 0.6	-6.0 ± 0.6  (loss of nitrogen)
CC(=C=S)CCF.N#N	23.7 ± 0.6	-49.2 ± 0.6  (loss of nitrogen)
CC1=C([S-])N=[NH+]C1CF	26.0 ± 0.6	3.1 ± 2.1  (ring closure (ring of 5))
Reactions of C=N/C(F)=C(/C)C(Cl)Br
CC(=C\Cl)/C(F)=N\CBr	28.4 ± 0.6	-3.5 ± 0.6  ([1,5] shift of a group)
CC(=C/Cl)/C(F)=N\CBr	34.9 ± 0.6	-2.3 ± 0.6  ([1,5] shift of a group)
CC(=C/Br)/C(F)=N\CCl	40.4 ± 0.6	-1.2 ± 0.6  ([1,5] shift of a group)
C[C@@]1([C@@H](Cl)Br)CN=C1F	40.6 ± 0.6	2.4 ± 0.6  (ring closure (ring of 4))
C/N=C(F)\C(C)=C(\Cl)Br	40.7 ± 0.7	0.8 ± 0.6  ([1,5] hydrogen shift)
C=NC(F)(Cl)/C(C)=C\Br	43.8 ± 0.7	6.2 ± 0.6  ([1,3] shift of a group)
C[C@@]1([C@H](Cl)Br)CN=C1F	44.1 ± 0.6	2.6 ± 0.6  (ring closure (ring of 4))
C=NC(F)(Br)/C(C)=C\Cl	47.0 ± 2.1	7.5 ± 0.6  ([1,3] shift of a group)
Reactions of CC/C(=C(/C)O)C(C)CC
C=C=C(CC)C(C)CC.O	81.0 ± 0.4	26.9 ± 0.4  (loss of water)
C.C=C(O)/C(=C\CC)CC	85.1 ± 0.4	19.3 ± 0.4  (loss of methane)
C.CCC(=C=O)C(C)CC	93.6 ± 0.4	15.1 ± 0.4  (loss of methane)
CC[C@@H]1[C@H](C)CC[C@@]1(C)O	107.6 ± 0.4	-12.6 ± 0.4
Reactions of C=C1C(=O)OC1(C)Cl
C=C(C(C)=O)C(=O)Cl	39.0 ± 0.6	-7.1 ± 0.6
C=C=C(C)Cl.O=C=O	45.7 ± 0.6	0.0 ± 0.6  (retro-[2+2] cycloaddition)
CC(=O)C(=C=O)CCl	46.9 ± 0.6	-3.8 ± 0.6
C=C1OC(=O)C1=C.Cl	50.8 ± 0.6	20.8 ± 0.6  (loss of hydrogen chloride)
C=C=C=O.CC(=O)Cl	51.5 ± 0.6	35.9 ± 0.6  (retro-[2+2] cycloaddition)
Reactions of C[C@@]1(S)C[C@]1(F)CBr
CC(=S)C(C)(F)CBr	58.8 ± 0.6	-14.5 ± 0.6
Reactions of OBOC[SiH]1CON1
C=O.N=[SiH]COBO	29.1 ± 2.1	-9.5 ± 0.6  (retro-[2+2] cycloaddition)
OBOC[SiH]1[CH-]O[NH2+]1	72.3 ± 0.6	54.8 ± 0.6  (hydrogen shift)
Reactions of CCCC1=CC(=N)C(O)N1
CCC/C(N)=C/C(=N)C=O	49.2 ± 0.7	1.7 ± 0.7
CCCC(=N)CC(=N)C=O	52.7 ± 0.7	10.1 ± 0.7
CCCC1=CC(=N)C=N1.O	56.4 ± 0.7	17.3 ± 0.7  (loss of water)
CCCC(=N)/C=C1/NC1O	60.9 ± 0.7	39.5 ± 0.7  ([1,5] shift of a group)
C=C.C=C1CC(=N)C(O)N1	63.2 ± 0.7	33.1 ± 0.7  (loss of ethylene)
C=C(CCC)NC(O)C#N	84.0 ± 0.8	12.6 ± 0.7
Reactions of CNC1=CN=NCS1
C=N/N=C\C(=S)NC	16.2 ± 0.6	-5.0 ± 0.6  (ring opening)
C/[NH+]=C1/C[N-]N=CS1	35.0 ± 0.6	18.0 ± 0.6  (hydrogen shift)
CNC1C=NN=CS1	49.0 ± 0.6	-0.3 ± 0.6  ([1,5] hydrogen shift)
C/N=C1/CN=NCS1	63.4 ± 0.6	1.1 ± 0.6  ([1,3] hydrogen shift)